Calculated reaction energies (electronic energies, gas phase; reactants and products apart; machine-learned potential, ±3 kJ/mol)

CC(=O)NC(F)CB(O)O
1. C=CNC(C)=O.OB(O)F; energy change -66 kJ/mol
2. C=CF.CC(=N)OB(O)O; energy change 39 kJ/mol
3. C/C(O)=N\C(F)CB(O)O; energy change 35 kJ/mol
4. CC(=O)N/C=C/B(O)O.F; energy change 50 kJ/mol
5. C=C(O)NC(F)CB(O)O; energy change 82 kJ/mol
O/C=C(\CCO)[SiH2]OCO
1. C=O.O/C=C(\CCO)[SiH2]O; energy change 65 kJ/mol
2. OCO[SiH2][C@@H]1CCO[C@@H]1O; energy change -33 kJ/mol
3. C=C/C(=C\O)[SiH2]OCO.O; energy change 58 kJ/mol
4. C=C(C=O)[SiH2]OCO.CO; energy change 85 kJ/mol
CC(=O)/C=C/S.CCNC(N)=S
1. CCNC(=N)SC(C)(O)/C=C/S; energy change 9 kJ/mol
CN1/C(=C\F)OCC1O
1. C/N=C(\CF)OCC=O; energy change -9 kJ/mol
2. CN/C(=C\F)OCC=O; energy change 48 kJ/mol
3. C[N+]1=C(O)CO[C-]1CF; energy change 150 kJ/mol
B[C@@H](C)[Si@@H](C)C(=O)F
1. C[C@H]([BH2-]F)[Si@@H](C)C#[O+]; energy change 5 kJ/mol
2. B[C@@H](C)[Si@@H](C)F.[C-]#[O+]; energy change -131 kJ/mol
N/C=C(\F)[C@@H](CN)[C@@H](N)O
1. N.N/C=C(\F)C(C=O)CN; energy change 54 kJ/mol
2. N=CC(CN)/C(F)=C/N.O; energy change 65 kJ/mol
3. C=N.NC/C(F)=C/C(N)O; energy change 122 kJ/mol
4. NC[C@@H]1[C@@H](F)[C@H](N)N[C@H]1O; energy change -38 kJ/mol
5. N/C=C(\F)CCN.NC=O; energy change 11 kJ/mol